Computed reactions, easiest found (gas phase, no zero-point energy; relative to separate molecules; ±0.8 kcal/mol)

Start: C/C(O)=N/CN.C=C1[C@H]2[C@H](C)N12

| product | barrier (kcal/mol) | reaction energy (kcal/mol) | kind |
|---|---|---|---|
| C[C@H]1[C@@H]2[C@H](C[C@](C)(O)/N=C\N)N21 | 39.1 | -29.8 | addition |
| C[C@H]1[C@H]2N1[C@]2(C)[C@](C)(O)/N=C\N | 42.2 | -28.8 | addition |

* * *

Start: C=C=CCN=N.OC12CC1=N2

| product | barrier (kcal/mol) | reaction energy (kcal/mol) | kind |
|---|---|---|---|
| C=C=C[C@H](N=N)[C@@H]1CC(O)=N1 | 16.3 | -69.9 |  |